Calculated reactions (electronic energies, gas phase; relative to separate molecules; from a machine-learned potential)

{
 "reactant": "CC1=C(C)P[SiH2]C1",
 "reactions_kcal_mol": [
  {
   "product": "C[C@@H]1P2[SiH2]C[C@@]12C",
   "barrier": 50.1,
   "error": 2.1
  },
  {
   "product": "CC(C)=C(C)P=[SiH2]",
   "barrier": 72.2,
   "error": 0.5
  }
 ]
}

{
 "reactant": "CC(Cl)CC1=C(N)CCC1",
 "reactions_kcal_mol": [
  {
   "product": "C/C=C\\C1=C(N)CCC1.Cl",
   "barrier": 49.1,
   "error": 0.7,
   "type": "loss of hydrogen chloride"
  },
  {
   "product": "C=C1CCCC1N.C=CCl",
   "barrier": 70.2,
   "error": 0.7
  },
  {
   "product": "C=C1CCCC1=N.CCCl",
   "barrier": 72.1,
   "error": 0.7
  },
  {
   "product": "CCCC(=C=N)CC(C)Cl",
   "barrier": 107.3,
   "error": 0.7
  }
 ]
}

{
 "reactant": "CC1=CC(C)=C(N)C1",
 "reactions_kcal_mol": [
  {
   "product": "CC1=CC(C)C=C1N",
   "barrier": 33.3,
   "error": 0.6,
   "type": "[1,5] hydrogen shift"
  },
  {
   "product": "CC1=CC(N)C(C)=C1",
   "barrier": 36.3,
   "error": 0.6,
   "type": "[1,5] hydrogen shift"
  },
  {
   "product": "CC1=CC(C)CC1=N",
   "barrier": 81.5,
   "error": 0.6,
   "type": "[1,5] hydrogen shift"
  }
 ]
}

{
 "reactant": "C/C(OC(C)O)=C(/N)O",
 "reactions_kcal_mol": [
  {
   "product": "CC(=O)C(N)O.CC=O",
   "barrier": 37.8,
   "error": 0.6,
   "type": "loss of acetaldehyde"
  },
  {
   "product": "C/C(O)=C(/N)O.CC=O",
   "barrier": 49.0,
   "error": 0.6,
   "type": "loss of acetaldehyde"
  }
 ]
}

{
 "reactant": "CN(C)C.O=[N+]([O-])/C=C/CF",
 "reactions_kcal_mol": [
  {
   "product": "C[NH+](C)C.[O-][N+]([O-])=C=CCF",
   "barrier": 30.5,
   "error": 0.8,
   "type": "hydrogen transfer between molecules"
  },
  {
   "product": "C[N+](C)(C)/C=C/CF.O=N[O-]",
   "barrier": 30.9,
   "error": 0.8,
   "type": "substitution at carbon"
  },
  {
   "product": "C=[N+](C)C.[O-]N(O)/C=C/CF",
   "barrier": 46.4,
   "error": 2.1,
   "type": "hydrogen transfer between molecules"
  }
 ]
}

{
 "reactant": "CCN(C)N(Br)C=N",
 "reactions_kcal_mol": [
  {
   "product": "C/C=N/C.N/C=N/Br",
   "barrier": 48.0,
   "error": 0.6
  },
  {
   "product": "C=NCC.N/C=N\\Br",
   "barrier": 53.7,
   "error": 0.6
  },
  {
   "product": "C/C=N\\C.N/C=N\\Br",
   "barrier": 55.8,
   "error": 0.6
  },
  {
   "product": "C=NCC.N/C=N/Br",
   "barrier": 59.2,
   "error": 0.6
  }
 ]
}